Computed barriers and reaction energies (gas phase, electronic energies; relative to separate molecules; products apart, ions in contact; closed-shell steps only; machine-learned potential)

reactant: C1/C(=[C:2](/[NH2:1])[Cl:3])[C@H]2N[C@@H]12
product: C1C(=[C:2]=[NH:1])[C@H]2N[C@@H]12.[ClH:3]
bonds: broken N1-H4, C2-Cl3; formed Cl3-H4
barrier: 168 ± 2 kJ/mol
reaction energy: 89 ± 2 kJ/mol

reactant: N/C(Cl)=C1\[C@@H]2[C@H:2]([CH2:1]1)[NH:3]2
product: N/C(Cl)=C1\C([NH2:3])[CH:2]=[CH:1]1
bonds: broken C1-H4, C2-N3; formed N3-H4
barrier: 291 ± 2 kJ/mol
reaction energy: -70 ± 2 kJ/mol

reactant: CCC/C(N(C#[CH:1])CC)=[CH:2]\S
product: CCCC1=[N+](CC)[C-]=[CH:1][CH:2]1S
bonds: formed C1-C2
barrier: 190 ± 3 kJ/mol
reaction energy: 27 ± 3 kJ/mol

reactant: CCC/[C:3](=C\[SH:4])N(CC)[C:2]#[CH:1]
product: CCC[C:3]1(C=[S:4])N(CC)[C:2]1=[CH2:1]
bonds: broken S4-H5; formed C1-H5, C2-C3
barrier: 192 ± 3 kJ/mol
reaction energy: -9 ± 3 kJ/mol

reactant: CCC/C(=C\S)[N:2](C#[CH:1])[CH2:3][CH3:4]
product: CCC/C(=C\S)[N:2]=C=[CH2:1].[CH2:3]=[CH2:4]
bonds: broken N2-C3, C4-H5; formed C1-H5
barrier: 224 ± 3 kJ/mol
reaction energy: 33 ± 3 kJ/mol

reactant: CCN(C#[CH:1])/C(=C/S)C[CH2:2]C
product: CCN1[C][CH2:1][CH:2](C)C/C1=C\S
bonds: broken C2-H3; formed C1-C2, C1-H3
barrier: 234 ± 3 kJ/mol
reaction energy: -23 ± 3 kJ/mol

reactant: C#CN(CC)/[C:1](=C/[SH:2])CCC
product: C#CN(CC)[CH:1](C=[S:2])CCC
bonds: broken S2-H3; formed C1-H3
barrier: 264 ± 3 kJ/mol
reaction energy: 17 ± 3 kJ/mol

reactant: C/[CH:1]=C/[S:2][CH:3](C)[CH3:4]
product: C[CH2:1]C=[S:2].C[CH:3]=[CH2:4]
bonds: broken S2-C3, C4-H5; formed C1-H5
barrier: 206 ± 2 kJ/mol
reaction energy: 101 ± 2 kJ/mol

reactant: C/[CH:1]=C/S[CH:2](C)C
product: C[CH2:1]/C=[S+]\[C-:2](C)C
bonds: broken C2-H3; formed C1-H3
barrier: 248 ± 2 kJ/mol
reaction energy: 153 ± 2 kJ/mol

reactant: CC(S/[CH:2]=[CH:1]/C)[CH3:3]
product: C[C@H]1S[C@@H:2]([CH2:1]C)[CH2:3]1
bonds: broken C3-H4; formed C1-H4, C2-C3
barrier: 419 ± 2 kJ/mol
reaction energy: -15 ± 2 kJ/mol

reactant: C[C@]12CO[CH2:4][C@H:3]1[C@@:1]2(C)C#[N:2]
product: CC1([C:1](C)=C=[NH:2])CO[CH:4]=[CH:3]1
bonds: broken C1-C3, C4-H5; formed N2-H5
barrier: 241 ± 3 kJ/mol
reaction energy: 82 ± 3 kJ/mol

reactant: C[C@@:1]1(C#[N:2])[C@@H]2CO[CH2:3][C@@:4]21C
product: C[C:1](=C=[NH:2])C1CO[CH:3]=[C:4]1C
bonds: broken C1-C4, C3-H5; formed N2-H5
barrier: 245 ± 3 kJ/mol
reaction energy: 72 ± 3 kJ/mol

reactant: C[C@@]1(C#[N:1])[C@H]2[C@]1(C)CO[CH2:2]2
product: C[C@]12[C][NH:1][C@@H:2]3OC[C@@]1(C)[C@H]23
bonds: broken C2-H3; formed N1-C2, N1-H3
barrier: 344 ± 3 kJ/mol
reaction energy: 147 ± 3 kJ/mol

reactant: C[C@@]1(C#N)[C@@H:1]2COC[C@:2]12[CH3:3]
product: CC1(C#N)[CH2:1]COC[C:2]1=[CH2:3]
bonds: broken C1-C2, C3-H4; formed C1-H4
barrier: 356 ± 9 kJ/mol
reaction energy: -25 ± 3 kJ/mol

reactant: C#CC(C)[O:1][CH2:2][SH:3]
product: C#CC(C)[OH:1].[CH2:2]=[S:3]
bonds: broken O1-C2, S3-H4; formed O1-H4
barrier: 177 ± 2 kJ/mol
reaction energy: 84 ± 2 kJ/mol

reactant: C[CH:2](C#[CH:1])[O:3][CH2:4]S
product: C[CH:2]=C=[CH2:1].S[CH:4]=[O:3]
bonds: broken C2-O3, C4-H5; formed C1-H5
barrier: 197 ± 2 kJ/mol
reaction energy: -5 ± 2 kJ/mol

reactant: C[CH:2](C#[CH:1])[O:3][CH2:4][SH:5]
product: C[CH:2]=C=[CH:1][SH:5].[O:3]=[CH2:4]
bonds: broken C2-O3, C4-S5; formed C1-S5
barrier: 206 ± 2 kJ/mol
reaction energy: 46 ± 2 kJ/mol

reactant: CC(OC[SH:3])[C:2]#[CH:1]
product: CC1OC[S:3][C:2]1=[CH2:1]
bonds: broken S3-H4; formed C1-H4, C2-S3
barrier: 254 ± 2 kJ/mol
reaction energy: -140 ± 2 kJ/mol

reactant: C[CH2:1]C(C(=O)F)=[S:2]
product: C/[CH:1]=C(\C(=O)F)[SH:2]
bonds: broken C1-H3; formed S2-H3
barrier: 234 ± 2 kJ/mol
reaction energy: -4 ± 2 kJ/mol

reactant: C[CH2:1]C(=[S:2])[C:3](F)=[O:4]
product: C/[CH:1]=C1/[S:2][C:3]1(F)[OH:4]
bonds: broken C1-H5; formed S2-C3, O4-H5
barrier: 254 ± 2 kJ/mol
reaction energy: 115 ± 2 kJ/mol

reactant: C[CH2:1]C(C(=O)F)=[S:2]
product: C/[CH:1]=C(/C(=O)F)[SH:2]
bonds: broken C1-H3; formed S2-H3
barrier: 262 ± 2 kJ/mol
reaction energy: -24 ± 2 kJ/mol

reactant: O=[C:2](C(=S)C[CH3:1])[F:3]
product: O=[C:2]1C(=S)C[CH2:1]1.[FH:3]
bonds: broken C1-H4, C2-F3; formed C1-C2, F3-H4
barrier: 323 ± 2 kJ/mol
reaction energy: 115 ± 2 kJ/mol

reactant: CCO[SiH2]N[CH:1]([OH:2])[Br:3]
product: CCO[SiH2]N[CH:1]=[O:2].[BrH:3]
bonds: broken C1-Br3, O2-H4; formed Br3-H4
barrier: 39 ± 2 kJ/mol
reaction energy: -8 ± 2 kJ/mol

reactant: CCO[SiH2]N[CH:1](O)[Br:2]
product: CCO[SiH2]/[NH+]=[CH:1]\O.[Br-:2]
bonds: broken C1-Br2
barrier: 64 ± 2 kJ/mol
reaction energy: 24 ± 3 kJ/mol

reactant: CCO[SiH2:1][NH:2][CH:3]([OH:4])[Br:5]
product: CCO[SiH2:1][Br:5].[NH2:2][CH:3]=[O:4]
bonds: broken Si1-N2, C3-Br5, O4-H6; formed Si1-Br5, N2-H6
barrier: 183 ± 3 kJ/mol
reaction energy: -43 ± 2 kJ/mol

reactant: CCO[SiH2:1][NH:2][CH:3](Br)[OH:4]
product: Br[CH:3]=[NH:2].CCO[SiH2:1][OH:4]
bonds: broken Si1-N2, C3-O4; formed Si1-O4
barrier: 184 ± 2 kJ/mol
reaction energy: 21 ± 2 kJ/mol

reactant: OC(Br)N[SiH2][O:3][CH2:2][CH3:1]
product: OC(Br)N[SiH2][OH:3].[CH2:1]=[CH2:2]
bonds: broken C1-H4, C2-O3; formed O3-H4
barrier: 294 ± 2 kJ/mol
reaction energy: 61 ± 2 kJ/mol

reactant: CC1=C[CH2:3]N[CH:2]1[S:1]C
product: C[SH:1].Cc1c[cH:3][nH][cH:2]1
bonds: broken S1-C2, C3-H4; formed S1-H4
barrier: 155 ± 2 kJ/mol
reaction energy: -3 ± 2 kJ/mol

reactant: CC1=CC[NH:3][CH:2]1[S:1]C
product: CC1=CC[N:3]=[CH:2]1.C[SH:1]
bonds: broken S1-C2, N3-H4; formed S1-H4
barrier: 170 ± 2 kJ/mol
reaction energy: 52 ± 2 kJ/mol

reactant: C[S:1][CH:2]1[NH:3][CH2:4]C=[C:5]1C
product: C[S:1][C:5](C)(C=[CH2:4])[CH:2]=[NH:3]
bonds: broken S1-C2, N3-C4; formed S1-C5
barrier: 251 ± 2 kJ/mol
reaction energy: 47 ± 2 kJ/mol

reactant: CS[CH:1]1NC[CH:2]=[C:3]1C
product: CS[C@@:1]12NC[C@@H:2]1[C@@H:3]2C
bonds: broken C1-H4; formed C1-C2, C3-H4
barrier: 300 ± 2 kJ/mol
reaction energy: 129 ± 2 kJ/mol

reactant: CSC1[NH:1]C[CH:2]=[C:3]1C
product: CS[C@H]1[N:1]2C[CH2:2][C@@:3]12C
bonds: broken N1-H4; formed N1-C3, C2-H4
barrier: 366 ± 2 kJ/mol
reaction energy: 132 ± 2 kJ/mol

reactant: CS/N=C1/N[CH:1](C)[S:2]1
product: CS/N=C(/[NH+]=[CH:1]/C)[S-:2]
bonds: broken C1-S2
barrier: 114 ± 2 kJ/mol
reaction energy: 33 ± 2 kJ/mol

reactant: CS/N=C1/N[CH:1](C)[S:2]1
product: CS/N=C(/[NH+]=[CH:1]\C)[S-:2]
bonds: broken C1-S2
barrier: 135 ± 2 kJ/mol
reaction energy: 57 ± 2 kJ/mol

reactant: CS/N=[C:1]1/[NH:2][CH:3](C)[S:4]1
product: CSN=[C:1]=[NH:2].C[CH:3]=[S:4]
bonds: broken C1-S4, N2-C3
barrier: 190 ± 2 kJ/mol
reaction energy: 109 ± 2 kJ/mol

reactant: C[Si@@H:1]1CN[C@@:2]1(C)[C:3](=N)[F:4]
product: C[SiH:1](CN[C:2](C)=[C:3]=N)[F:4]
bonds: broken Si1-C2, C3-F4; formed Si1-F4
barrier: 144 ± 3 kJ/mol
reaction energy: -111 ± 3 kJ/mol

reactant: C[Si@@H:1]1[CH2:2][NH:3][C@@:4]1(C)C(=N)F
product: C/[SiH:1]=[C:4](\C)C(=N)F.[CH2:2]=[NH:3]
bonds: broken Si1-C2, N3-C4
barrier: 213 ± 9 kJ/mol
reaction energy: 158 ± 3 kJ/mol

reactant: C[Si@@H]1CN[C@@]1(C)[C:1](=[NH:2])[F:3]
product: C[Si@@H]1CN[C@@]1(C)[C:1]#[N:2].[FH:3]
bonds: broken C1-F3, N2-H4; formed F3-H4
barrier: 223 ± 3 kJ/mol
reaction energy: 22 ± 3 kJ/mol

reactant: C[Si@@H]1C[NH:1][C@:2]1(C(=N)F)[CH3:3]
product: C[SiH](C[NH2:1])[C:2](C(=N)F)=[CH2:3]
bonds: broken N1-C2, C3-H4; formed N1-H4
barrier: 294 ± 3 kJ/mol
reaction energy: -26 ± 3 kJ/mol

reactant: C/C(=N/S)[CH:3]=[S:4].CC1=[CH:1]C(O)[CH2:2]1
product: CC1=[CH:2][C@@H](O)[C@@H:1]1[C@H:3](/C(C)=N\S)[SH:4]
bonds: broken C2-H5; formed C1-C3, H5-S4
barrier: 67 ± 4 kJ/mol
reaction energy: -97 ± 4 kJ/mol

reactant: C/C(=N/S)[CH:3]=[S:4].OC1CC([CH3:1])=[CH:2]1
product: C/C(=N/S)[C@@H:3]([C@@H:2]1C(=[CH2:1])C[C@H]1O)[SH:4]
bonds: broken C1-H5; formed C2-C3, H5-S4
barrier: 81 ± 4 kJ/mol
reaction energy: -101 ± 4 kJ/mol

reactant: NOC(=S)CO[CH:1]([OH:2])[F:3]
product: NOC(=S)CO[CH:1]=[O:2].[FH:3]
bonds: broken C1-F3, O2-H4; formed F3-H4
barrier: 146 ± 3 kJ/mol
reaction energy: -2 ± 3 kJ/mol

reactant: NO[C:1](COC(F)[OH:3])=[S:2]
product: NO[C@@:1]1([SH:2])CO[C@@H](F)[O:3]1
bonds: broken O3-H4; formed C1-O3, S2-H4
barrier: 182 ± 3 kJ/mol
reaction energy: -7 ± 3 kJ/mol

reactant: NOC(=S)C[O:1][CH:2](F)[OH:3]
product: F[CH:2]=[O:3].NOC(=S)C[OH:1]
bonds: broken O1-C2, O3-H4; formed O1-H4
barrier: 188 ± 3 kJ/mol
reaction energy: 26 ± 3 kJ/mol

reactant: NOC(=[S:1])[CH2:2]OC(O)F
product: NO/C([SH:1])=[CH:2]\OC(O)F
bonds: broken C2-H3; formed S1-H3
barrier: 249 ± 3 kJ/mol
reaction energy: 59 ± 3 kJ/mol

reactant: NOC(=[S:1])[CH2:2][O:3][CH:4](O)F
product: NOC([SH:1])=[CH2:2].O[C:4](F)=[O:3]
bonds: broken C2-O3, C4-H5; formed S1-H5
barrier: 251 ± 3 kJ/mol
reaction energy: 16 ± 3 kJ/mol